Calculated reactions, lowest barriers found (gas phase, no zero-point energy; reactants and products apart; closed-shell steps only)

Start: CN1CSC(=C=O)C1

| product | reaction energy (kcal/mol) | barrier (kcal/mol) |
|---|---|---|
| C=[N+]1CS/C(=C\[O-])C1 | 36.8 ± 0.6 | 51.2 ± 0.6 |
| C=C1SCN(C)C1=O | -29.7 ± 0.6 | 54.9 ± 0.6 |
| C[N+]1=CS/C(=C\[O-])C1 | 14.8 ± 0.6 | 62.8 ± 0.6 |
| CN(C=S)CC=C=O | -6.2 ± 0.6 | 83.1 ± 2.1 |

---

Start: CC=C=CC.CN1CC=CS1

| product | reaction energy (kcal/mol) | barrier (kcal/mol) |
|---|---|---|
| C=C/C(=C\C)C1CCN(C)S1 | -35.3 ± 0.8 | 37.7 ± 0.8 |

---

Start: O=C(Br)C1=C(O)COC1F

| product | reaction energy (kcal/mol) | barrier (kcal/mol) |
|---|---|---|
| O=C1COC(F)/C1=C(/O)Br | 6.8 ± 0.7 | 9.2 ± 0.7 |
| Br.O=C=C1C(=O)COC1F | 22.9 ± 0.7 | 20.6 ± 0.7 |
| O=C(Br)C1=COCC1(O)F | 1.6 ± 0.7 | 50.1 ± 0.7 |
| F.O=C(Br)c1cocc1O | 8.0 ± 0.7 | 60.6 ± 0.8 |
| O=C1C(Br)=C(O)COC1F | 9.3 ± 0.7 | 76.3 ± 0.8 |

---

Start: C1=CC2CN2S1.COC#CC=S

| product | reaction energy (kcal/mol) | barrier (kcal/mol) |
|---|---|---|
| COC(=C=CS)C12C=CSN1C2 | -34.5 ± 0.8 | 48.8 ± 0.9 |

---

Start: CC1=CNSC1.CCC1=CCC1

| product | reaction energy (kcal/mol) | barrier (kcal/mol) |
|---|---|---|
| CC[C@H]1CC[C@@H]1[C@]1(C)C=NSC1 | -38.4 ± 0.8 | 27.4 ± 0.8 |
| CCC1(C2(C)C=NSC2)CCC1 | -34.2 ± 0.8 | 29.7 ± 0.9 |

---

Start: OPC1C=CCC1

| product | reaction energy (kcal/mol) | barrier (kcal/mol) |
|---|---|---|
| C1=CCCC1.O=P | 27.6 ± 0.5 | 37.8 ± 0.5 |
| C1=CCC=C1.OP | 25.7 ± 0.5 | 56.0 ± 2.1 |
| OP1[C@H]2CCC[C@H]21 | -3.6 ± 0.5 | 59.6 ± 2.1 |

---

Start: C#C[SiH](S)SN(C)C#COC

| product | reaction energy (kcal/mol) | barrier (kcal/mol) |
|---|---|---|
| C#C[Si@H]1S[C@H]([C]OC)N(C)S1 | 2.7 ± 0.8 | 27.3 ± 0.8 |
| C#C[SiH](S)S.C=NC#COC | 3.8 ± 0.8 | 43.0 ± 2.1 |
| C=C1S[SiH]1SN(C)C#COC | 4.0 ± 0.8 | 55.5 ± 0.8 |

---

Start: CCC1=NNC=CC1C

| product | reaction energy (kcal/mol) | barrier (kcal/mol) |
|---|---|---|
| CCC1=C(C)C=C[NH2+][N-]1 | 34.9 ± 0.7 | 45.0 ± 0.6 |
| C/C=C\C=N.CCC#N | 6.5 ± 0.6 | 45.8 ± 0.7 |
| CCC1=[NH+][N-]C=CC1C | 17.6 ± 0.6 | 61.1 ± 0.6 |
| CC[C@]12N=NC[C@H]1[C@H]2C | 16.0 ± 0.6 | 73.6 ± 0.7 |
| C.CCc1cccnn1 | 1.0 ± 0.6 | 77.8 ± 0.6 |

---

Start: C=CC(O)PS.ClCN=C1CC1

| product | reaction energy (kcal/mol) | barrier (kcal/mol) |
|---|---|---|
| C[C@H]([C@H](O)PS)C1(/N=C/Cl)CC1 | -37.2 ± 0.8 | 30.9 ± 0.8 |
| OC(CCC1(/N=C/Cl)CC1)PS | -37.3 ± 0.8 | 31.5 ± 0.8 |
| C[C@H]([C@H](O)PS)N(CCl)C1=CC1 | -8.9 ± 0.8 | 51.9 ± 0.9 |
| OC(CCN(CCl)C1=CC1)PS | -8.5 ± 0.8 | 53.0 ± 0.8 |

---

Start: CCC(C)=C=C(F)[Si](C)(O)S

| product | reaction energy (kcal/mol) | barrier (kcal/mol) |
|---|---|---|
| CC/C(C)=C/[C@]1(F)S[Si@]1(C)O | -3.9 ± 0.8 | 30.4 ± 0.8 |
| CCC(C)=C=CF.C[Si](O)=S | 22.6 ± 0.8 | 44.7 ± 0.8 |
| C.CCC(C)=C=C(F)[Si](O)=S | 20.0 ± 0.8 | 57.3 ± 0.8 |
| C=C.CC#C[C@H](F)[Si@](C)(O)S | 31.5 ± 0.8 | 61.2 ± 0.8 |
| CCC(C)=C=CF.C[Si](=O)S | 41.6 ± 0.8 | 62.3 ± 0.8 |
| C/C=C(\C)C#CF.C[SiH](O)S | 47.9 ± 0.8 | 82.9 ± 0.8 |

---

Start: C#CC(N)(COCC)O[SiH2]C

| product | reaction energy (kcal/mol) | barrier (kcal/mol) |
|---|---|---|
| C#CC(=N)COCC.C[SiH2]O | 11.6 ± 0.8 | 47.0 ± 0.8 |
| CCOC[C@]1(N)C=C[Si@@H](C)O1 | -42.9 ± 0.8 | 56.6 ± 0.8 |
| C#CC([NH3+])([CH-]OCC)O[SiH2]C | 70.8 ± 0.8 | 79.2 ± 0.8 |
| C[SiH2]OC12COCCC[C-]1[NH2+]2 | 23.6 ± 0.8 | 81.9 ± 2.1 |
| C#C[C@](C)(N)O[Si@H](C)OCC | -43.3 ± 0.8 | 83.0 ± 0.8 |
| C=C1NC1(COCC)O[SiH2]C | 6.2 ± 0.8 | 91.9 ± 0.8 |

---

Start: C=C(F)C#CNOC

| product | reaction energy (kcal/mol) | barrier (kcal/mol) |
|---|---|---|
| C=C(F)C=C=N.C=O | -41.2 ± 0.6 | 25.0 ± 0.6 |
| CON=C=C=C(C)F | -7.7 ± 0.6 | 62.6 ± 0.6 |